Calculated reactions (electronic energies, gas phase; closed-shell steps only)

reaction, barrier (kJ/mol)
N=C/C(O)=C/N1COC=N1>>N=COC/N=C/C(=O)C=N,179 ± 3
N=C/C(O)=C/N1COC=N1>>N=COCN=C=C(O)C=N,240 ± 9
COC(=O)C(CC1CO1)(OC)OC>>COC(=O)C(/C=C/CO)(OC)OC,259 ± 2
COC(=O)C(CC1CO1)(OC)OC>>COC(=O)C(CCC=O)(OC)OC,261 ± 9
N#CC#CNS>>N#CC=C=[NH+][S-],189 ± 2
N#CC#CNS>>N=C=C=C=NS,338 ± 2